Calculated reactions, lowest barriers found (electronic energies, gas phase; closed-shell steps only; machine-learned potential, ±0.03 eV)

C=C=CC1C=NC(=O)C1
→ C=C1C=CC=NC(=C)O1: activation energy 2.53 eV, energy change 0.30 eV
→ C=C=CC1C=NC(O)=C1: activation energy 3.34 eV, energy change 0.52 eV